Calculated reactions, lowest barriers found (gas phase, no zero-point energy; relative to separate molecules; from a machine-learned potential, ±3 kJ/mol)

{"reactant": "C=C=CN.COP(C)OC", "reactions_kj_mol": [{"product": "COC/C(=C\\N)P(C)OC", "barrier": 215, "reaction_energy": -89}, {"product": "COP(C)OC/C(C)=C\\N", "barrier": 328, "reaction_energy": -182}]}

---

{"reactant": "C=C=C1[C@H](C)[C@]1(Br)N(S)N=S", "reactions_kj_mol": [{"product": "C=CC(Br)(C#CC)N(S)N=S", "barrier": 183, "reaction_energy": -53}]}